Lowest calculated barriers found (gas phase, electronic energies; closed-shell steps only)

[O-]c1cccc([SiH3])c1
1. Oc1[c-]c([SiH3])ccc1; barrier 55.8 ± 0.6 kcal/mol, energy change 36.2 ± 0.6 kcal/mol  ([1,3] hydrogen shift)
2. Oc1[c-]ccc([SiH3])c1; barrier 56.0 ± 0.6 kcal/mol, energy change 37.2 ± 0.6 kcal/mol  ([1,3] hydrogen shift)
3. Oc1c[c-]cc([SiH3])c1; barrier 144.5 ± 0.7 kcal/mol, energy change 48.5 ± 0.6 kcal/mol  ([1,4] hydrogen shift)

C=CCc1cccc([O-])c1
1. C=CCc1[c-]c(O)ccc1; barrier 55.4 ± 0.4 kcal/mol, energy change 35.5 ± 0.4 kcal/mol  ([1,3] hydrogen shift)
2. C=CCc1cc[c-]c(O)c1; barrier 57.0 ± 0.4 kcal/mol, energy change 38.5 ± 0.4 kcal/mol  ([1,3] hydrogen shift)
3. C/C=C/c1cccc([O-])c1; barrier 75.7 ± 0.4 kcal/mol, energy change -4.8 ± 0.4 kcal/mol  ([1,3] hydrogen shift)
4. C=CCc1c[c-]cc(O)c1; barrier 145.0 ± 0.5 kcal/mol, energy change 48.6 ± 0.4 kcal/mol  ([1,4] hydrogen shift)

CSc1cccc([O-])c1
1. CSc1[c-]c(O)ccc1; barrier 53.3 ± 0.6 kcal/mol, energy change 32.7 ± 0.6 kcal/mol  ([1,3] hydrogen shift)
2. CSc1cc[c-]c(O)c1; barrier 56.7 ± 0.6 kcal/mol, energy change 37.5 ± 0.6 kcal/mol  ([1,3] hydrogen shift)
3. [CH2-]Sc1cccc(O)c1; barrier 75.0 ± 0.7 kcal/mol, energy change 36.1 ± 0.6 kcal/mol  (hydrogen shift)

C#CCc1cccc([O-])c1
1. C#CCc1[c-]c(O)ccc1; barrier 54.9 ± 0.4 kcal/mol, energy change 34.8 ± 0.4 kcal/mol  ([1,3] hydrogen shift)
2. C#CCc1cc[c-]c(O)c1; barrier 57.2 ± 0.4 kcal/mol, energy change 38.5 ± 0.4 kcal/mol  ([1,3] hydrogen shift)
3. C#C[CH-]c1cccc(O)c1; barrier 107.8 ± 0.4 kcal/mol, energy change 12.4 ± 0.4 kcal/mol  ([1,5] hydrogen shift)

[O-]c1cccc(-c2ccco2)c1
1. Oc1[c-]c(-c2ccco2)ccc1; barrier 54.4 ± 0.5 kcal/mol, energy change 34.3 ± 0.5 kcal/mol  ([1,3] hydrogen shift)
2. Oc1[c-]ccc(-c2ccco2)c1; barrier 56.2 ± 0.5 kcal/mol, energy change 37.4 ± 0.5 kcal/mol  ([1,3] hydrogen shift)
3. Oc1cc[c-]c(-c2ccco2)c1; barrier 147.9 ± 2.1 kcal/mol, energy change 47.8 ± 0.5 kcal/mol  ([1,5] hydrogen shift)

C=C(C)c1cccc([O-])c1
1. C=C(C)c1[c-]c(O)ccc1; barrier 54.3 ± 0.4 kcal/mol, energy change 35.3 ± 0.4 kcal/mol  ([1,3] hydrogen shift)
2. C=C(C)c1cc[c-]c(O)c1; barrier 56.5 ± 0.4 kcal/mol, energy change 37.5 ± 0.4 kcal/mol  ([1,3] hydrogen shift)
3. [CH-]=C(C)c1cccc(O)c1; barrier 92.7 ± 0.4 kcal/mol, energy change 47.9 ± 0.4 kcal/mol  (hydrogen shift)
4. C=C(C)c1c[c-]cc(O)c1; barrier 142.7 ± 0.5 kcal/mol, energy change 48.8 ± 0.4 kcal/mol  ([1,4] hydrogen shift)
5. C=C(C)c1[c-]ccc(O)c1; barrier 149.6 ± 2.1 kcal/mol, energy change 48.6 ± 0.4 kcal/mol  ([1,5] hydrogen shift)

[O-]c1ccccc1
1. Oc1[c-]cccc1; barrier 56.5 ± 0.3 kcal/mol, energy change 38.0 ± 0.3 kcal/mol  ([1,3] hydrogen shift)
2. O=C1C=CC=[C-]C1; barrier 74.7 ± 0.3 kcal/mol, energy change 58.2 ± 0.3 kcal/mol  ([1,2] hydrogen shift)
3. Oc1c[c-]ccc1; barrier 145.7 ± 0.3 kcal/mol, energy change 48.8 ± 0.3 kcal/mol  ([1,4] hydrogen shift)

[O-]c1cccc(CO)c1
1. OCc1[c-]c(O)ccc1; barrier 54.4 ± 0.4 kcal/mol, energy change 28.6 ± 0.4 kcal/mol  ([1,3] hydrogen shift)
2. OCc1cc[c-]c(O)c1; barrier 56.6 ± 0.4 kcal/mol, energy change 37.9 ± 0.4 kcal/mol  ([1,3] hydrogen shift)
3. [O-]Cc1cccc(O)c1; barrier 71.9 ± 0.4 kcal/mol, energy change 22.8 ± 0.4 kcal/mol  (hydrogen shift)
4. OCc1c[c-]cc(O)c1; barrier 144.2 ± 0.6 kcal/mol, energy change 48.5 ± 0.4 kcal/mol  ([1,4] hydrogen shift)
5. OCc1[c-]ccc(O)c1; barrier 144.8 ± 2.0 kcal/mol, energy change 40.6 ± 0.4 kcal/mol  ([1,5] hydrogen shift)

[O-]c1cccc(F)c1
1. Oc1[c-]c(F)ccc1; barrier 54.2 ± 0.6 kcal/mol, energy change 32.1 ± 0.6 kcal/mol  ([1,3] hydrogen shift)
2. Oc1[c-]ccc(F)c1; barrier 57.7 ± 0.6 kcal/mol, energy change 39.6 ± 0.6 kcal/mol  ([1,3] hydrogen shift)
3. [O-]C1=CC=C=C(F)C1; barrier 94.3 ± 0.6 kcal/mol, energy change 53.6 ± 0.6 kcal/mol
4. [O-]C1=C=CCC(F)=C1; barrier 105.9 ± 0.6 kcal/mol, energy change 61.4 ± 0.6 kcal/mol
5. [O-]/C=C1\C=CC=C1F; barrier 146.0 ± 0.6 kcal/mol, energy change 15.8 ± 0.6 kcal/mol

[O-]c1cccc(C2CC2)c1
1. Oc1[c-]c(C2CC2)ccc1; barrier 54.2 ± 0.4 kcal/mol, energy change 34.2 ± 0.4 kcal/mol  ([1,3] hydrogen shift)
2. Oc1[c-]ccc(C2CC2)c1; barrier 57.2 ± 0.4 kcal/mol, energy change 38.5 ± 0.4 kcal/mol  ([1,3] hydrogen shift)
3. [CH-]=C1C=CC=C(C2CC2)O1; barrier 147.9 ± 0.4 kcal/mol, energy change 78.2 ± 0.5 kcal/mol  ([1,3] shift of a group)

C=Cc1cccc([O-])c1
1. C=Cc1[c-]c(O)ccc1; barrier 55.3 ± 0.4 kcal/mol, energy change 36.1 ± 0.4 kcal/mol  ([1,3] hydrogen shift)
2. [CH-]=Cc1cccc(O)c1; barrier 93.8 ± 0.4 kcal/mol, energy change 47.1 ± 0.4 kcal/mol  (hydrogen shift)
3. C=Cc1[c-]ccc(O)c1; barrier 147.9 ± 2.1 kcal/mol, energy change 50.0 ± 0.4 kcal/mol  ([1,5] hydrogen shift)

NCc1cccc([O-])c1
1. NCc1[c-]c(O)ccc1; barrier 55.3 ± 0.6 kcal/mol, energy change 34.4 ± 0.6 kcal/mol  ([1,3] hydrogen shift)
2. NCc1cc[c-]c(O)c1; barrier 56.7 ± 0.6 kcal/mol, energy change 38.2 ± 0.6 kcal/mol  ([1,3] hydrogen shift)
3. N[CH-]c1cccc(O)c1; barrier 120.7 ± 0.6 kcal/mol, energy change 33.1 ± 0.6 kcal/mol  ([1,5] hydrogen shift)
4. NCc1c[c-]cc(O)c1; barrier 145.6 ± 0.7 kcal/mol, energy change 48.8 ± 0.6 kcal/mol  ([1,4] hydrogen shift)